[R]C=CC=C with hydrogen sulfide (addition): calculated barriers against R (gas phase, electronic energies; relative to separate molecules; lowest routes found; from a machine-learned potential, ±0.4 kcal/mol)

R = carboxymethyl: C=C/C=C/CC(=O)O.S → C=CCC(S)CC(=O)O

| R | barrier relative to R = H (kcal/mol) | reaction energy (kcal/mol) |
|---|---|---|
| isopropenyl | -4.2 | -11.3 |
| methyl | -2.6 | -16.6 |
| carboxymethyl | -0.6 | -17.4 |
| chloro | -0.1 | -16.1 |
| H | 0.0 | -17.4 |
(R = H: 52.7 kcal/mol)